Calculated reaction path (gas phase, electronic energies; machine-learned potential, ±0.03 eV)

C/C(Cl)=C/C(=N)C(C)C → CC(Cl)=C=C(N)C(C)C ([1,3] hydrogen shift)

Start (Å)
C 0.862 -3.171 1.161
C 0.272 -1.853 0.776
Cl -0.891 -1.299 1.946
C 0.601 -1.197 -0.344
C 0.152 0.064 -0.965
N 0.565 0.217 -2.170
C -0.674 1.080 -0.203
C -1.294 2.138 -1.103
C 0.196 1.739 0.872
H 0.075 -3.918 1.264
H 1.365 -3.092 2.124
H 1.575 -3.502 0.411
H 1.323 -1.710 -0.969
H 0.222 1.094 -2.556
H -1.480 0.541 0.293
H -1.902 1.693 -1.891
H -1.935 2.789 -0.510
H -0.535 2.770 -1.568
H -0.405 2.413 1.479
H 0.992 2.317 0.403
H 0.651 1.003 1.532

Saddle point (Å), 2.59 eV above the start
C 0.871 -3.276 1.149
C 0.336 -1.927 0.799
Cl -0.810 -1.366 2.054
C 0.651 -1.234 -0.292
C 0.145 0.050 -0.760
N 0.661 0.139 -1.954
C -0.709 1.097 -0.119
C -1.304 2.080 -1.119
C 0.129 1.824 0.939
H 0.056 -3.991 1.256
H 1.403 -3.241 2.099
H 1.546 -3.606 0.364
H 1.189 -0.951 -1.741
H 0.463 0.900 -2.593
H -1.512 0.569 0.397
H -1.878 1.569 -1.892
H -1.972 2.770 -0.605
H -0.527 2.677 -1.600
H -0.493 2.543 1.468
H 0.949 2.363 0.464
H 0.542 1.125 1.662

Product (Å), +0.69 eV from the start
C -0.039 -3.137 1.585
C -0.764 -2.228 0.645
Cl -2.453 -2.691 0.409
C -0.288 -1.186 0.026
C 0.089 -0.085 -0.591
N 0.552 -0.067 -1.913
C -0.057 1.264 0.077
C -1.162 2.078 -0.594
C 1.260 2.038 0.092
H -0.066 -4.162 1.217
H -0.517 -3.123 2.565
H 0.995 -2.817 1.685
H 0.751 -0.983 -2.280
H 1.327 0.559 -2.062
H -0.348 1.063 1.107
H -2.106 1.536 -0.577
H -1.297 3.027 -0.076
H -0.911 2.289 -1.633
H 1.148 2.948 0.681
H 1.555 2.345 -0.913
H 2.065 1.448 0.527

Bond lengths, start to saddle to product (Å; atoms in order): C4–H13 1.08, 1.57, 2.54; N6–H13 2.39, 1.23, 1.01